Easiest reactions found, calculated (electronic energies, gas phase; products apart)

reactant: C#CCCC(=O)/C=C(\O)C1CO1
product: C#CCC/C(O)=C/C(=O)C1CO1
barrier: 3.9 ± 0.5 kcal/mol
reaction energy: -0.3 ± 0.5 kcal/mol

reactant: C#CCCC(=O)/C=C(\O)C1CO1
product: C#CCCC(=O)/C=C(\O)C(C)=O
barrier: 63.1 ± 2.1 kcal/mol
reaction energy: -27.1 ± 0.5 kcal/mol

reactant: C#CCCC(=O)/C=C(\O)C1CO1
product: C#CCCC(=O)C/C(O)=C\C=O
barrier: 74.8 ± 2.1 kcal/mol
reaction energy: -16.9 ± 0.5 kcal/mol

reactant: C#CCCC(=O)/C=C(\O)C1CO1
product: C#CCCC(=O)C=C=O.C1CO1
barrier: 98.2 ± 0.5 kcal/mol
reaction energy: 27.8 ± 0.5 kcal/mol